Addition, calculated (gas phase, electronic energies; relative to separate molecules; closed-shell steps only; ±0.7 kcal/mol)

(barrier, reaction energy; kcal/mol)
Br.S=C=NCc1ccncc1 → S/C(Br)=N/Cc1ccncc1: 20, -1
Br.S=C=NCS → SC/N=C(/S)Br: 20, -2
Br.CC(=O)OCN=C=S → CC(=O)OCNC(=S)Br: 22, -13
BO.S=C=NCC1CCC1 → OBS/C=N/CC1CCC1: 22, -26
Cl.O=[N+]([O-])CN=C=S → O=[N+]([O-])C/N=C(/S)Cl: 30, +1
N#Cc1ccc(CN=C=S)cc1.[SiH4] → N#Cc1ccc(CN([SiH3])C=S)cc1: 35, -33
FCN=C=S.[SiH4] → FCN([SiH3])C=S: 36, -34
C1=CCC=C1.S=C=NCBr → S=C(/N=C\Br)C1C=CCC1: 37, -10
C=C/C=C\OC.FCN=C=S → COC=C=CC/C(S)=N\CF: 41, +12
C#N.C=CCN=C=S → C=C/C=N/C(=S)C=N: 43, 0
C=CC=C.O=C(O)CN=C=S → C=CC(C)OC(=O)CN=C=S: 43, -15
C=COC.CP(C)CN=C=S → COC(C)C(=S)/N=C\P(C)C: 46, -6
O=CO.S=C=NCCl → OCOC(=S)/N=C\Cl: 59, +12
COCN=C=S.O=CO → CO/C=N/C(=S)C(O)O: 61, +1
S=C=NCC1CO1.c1ccncc1 → S=C=N[C@H]([C@H]1C=CCC=N1)[C@H]1CO1: 65, +4